Loss of carbon monoxide: 4 computed examples (gas phase, no zero-point energy; products apart; closed-shell steps only; ±0.6 kcal/mol)

(reaction energy, barrier; kcal/mol)
C=C(OC=O)C(=O)Cl>>CC(=O)C(=O)Cl.[C-]#[O+]  -2.2  47.1
CCC(C)(CC(=O)Br)SC>>CCC(C)(CBr)SC.[C-]#[O+]  +8.9  76.6
O=C1OCC2CP12>>O=CC1CP1.[C-]#[O+]  +19.6  81.9
O=C1OCC2CP12>>C1OP2CC12.[C-]#[O+]  +21.8  68.6